Easiest calculated reactions found for COc1ccc(CCl)cc1, by partner (gas phase, electronic energies; relative to separate molecules; machine-learned potential, ±4 kJ/mol)

| partner | products | barrier (kJ/mol) | reaction energy (kJ/mol) |
|---|---|---|---|
| formonitrile oxide | COC1=C[C@H]2C=NO[C@@]2(CCl)C=C1 | 83 | -67 |
| nitrone | COC1=C[C@H]2ON(C)C[C@@]2(CCl)C=C1 | 111 | -9 |
| hydrogen bromide | CO[C@@]1(Br)C=C[C@@H](CCl)C=C1 | 117 | 61 |
| methyl vinyl ether | CO[C@H]1C[C@@]2(OC)C=C[C@]1(CCl)C=C2 | 167 | 22 |
| hydroxyborane | CO[C@@H]1C=C[C@](BO)(CCl)C=C1 | 175 | 25 |
| formic acid | COC1(OC=O)C=CC(CCl)=CC1 | 177 | 75 |
| hydrogen cyanide | COC1=C[C@H]2N=C[C@@H]1C=C2CCl | 183 | 88 |
| methylborane | C[BH-]1[O+](C)C12C=CC(CCl)C=C2 | 186 | 14 |